[R]C[N+](=C)C ([1,3] hydrogen shift): computed barriers against R (electronic energies, gas phase; closed-shell steps only; lowest routes found; ±1.8 kJ/mol)

R = isopropyl: C=[N+](C)CC(C)C → CC(C)C=[N+](C)C

| R | barrier (kJ/mol) | reaction energy (kJ/mol) |
|---|---|---|
| methoxy | 278 | -71 |
| hydroxy | 286 | -62 |
| mercapto | 299 | -48 |
| isopropyl | 325 | -26 |
| ethyl | 325 | -25 |
| silyl | 331 | -8 |
| fluoromethyl | 354 | +3 |
| methoxymethyl | 357 | -1 |